Calculated reactions, lowest barriers found (electronic energies, gas phase; products apart; closed-shell steps only)

# CO[C@H]1CS[C@H](F)CO1

| product | reaction energy (kJ/mol) | barrier (kJ/mol) | kind |
|---|---|---|---|
| COC1CSC=CO1.F | 36 ± 3 | 274 ± 3 | loss of hydrogen fluoride |
| CO/C=C/SC(F)CO | 70 ± 3 | 301 ± 3 |  |
| COC(CS)O/C=C/F | 103 ± 3 | 333 ± 9 |  |
| C=C(F)SCC(O)OC | 43 ± 3 | 365 ± 3 |  |
| COC(CF)OCC=S | 94 ± 3 | 391 ± 3 |  |